Calculated reactions, lowest barriers found (electronic energies, gas phase; products apart; closed-shell steps only; machine-learned potential)

{
 "reactant": "CSC/C(O)=C/CCl",
 "reactions_kj_mol": [
  {
   "product": "C=CC(=O)CSC.Cl",
   "barrier": 78,
   "reaction_energy": 31,
   "error": 2,
   "type": "loss of hydrogen chloride"
  },
  {
   "product": "C=CC(O)(Cl)CSC",
   "barrier": 175,
   "reaction_energy": 6,
   "error": 2,
   "type": "[1,3] shift of a group"
  },
  {
   "product": "CSCC(=O)CCCl",
   "barrier": 250,
   "reaction_energy": -46,
   "error": 2,
   "type": "[1,3] hydrogen shift"
  }
 ]
}
{
 "reactant": "C#CC/C(O)=C\\COC",
 "reactions_kj_mol": [
  {
   "product": "C#C/C=C(/O)C=C.CO",
   "barrier": 215,
   "reaction_energy": 33,
   "error": 2,
   "type": "loss of methanol"
  },
  {
   "product": "C#CCC(O)C=C.C=O",
   "barrier": 217,
   "reaction_energy": 50,
   "error": 2,
   "type": "loss of formaldehyde"
  },
  {
   "product": "C#CCC(=O)CCOC",
   "barrier": 244,
   "reaction_energy": -52,
   "error": 2,
   "type": "[1,3] hydrogen shift"
  },
  {
   "product": "C#CCC(=O)C=C.CO",
   "barrier": 267,
   "reaction_energy": 20,
   "error": 2,
   "type": "loss of methanol"
  },
  {
   "product": "C#CCC(O)=C=C.CO",
   "barrier": 316,
   "reaction_energy": 127,
   "error": 2,
   "type": "loss of methanol"
  }
 ]
}
{
 "reactant": "CO/C=C(/O)CCC(C)=O",
 "reactions_kj_mol": [
  {
   "product": "CO/C=C1\\CCC(C)(O)O1",
   "barrier": 171,
   "reaction_energy": -10,
   "error": 2
  },
  {
   "product": "COCC(=O)CCC(C)=O",
   "barrier": 250,
   "reaction_energy": -38,
   "error": 2,
   "type": "[1,3] hydrogen shift"
  },
  {
   "product": "C=C1CC[C@H](O)[C@H](OC)O1",
   "barrier": 274,
   "reaction_energy": 1,
   "error": 2
  },
  {
   "product": "C.CO/C=C1\\CCC(=O)O1",
   "barrier": 314,
   "reaction_energy": -2,
   "error": 2,
   "type": "loss of methane"
  }
 ]
}
{
 "reactant": "CS(=O)(=O)C/C(O)=C\\C1CCC1",
 "reactions_kj_mol": [
  {
   "product": "C=S(C)(=O)O.O=C=CC1CCC1",
   "barrier": 269,
   "reaction_energy": 275,
   "error": 4
  },
  {
   "product": "C=S(=O)(O)C/C(O)=C\\C1CCC1",
   "barrier": 275,
   "reaction_energy": 200,
   "error": 4,
   "type": "[1,3] hydrogen shift"
  },
  {
   "product": "CS(=O)(=O)[C@H]1[C@@H](O)[C@@H]1C1CCC1",
   "barrier": 337,
   "reaction_energy": 47,
   "error": 4
  }
 ]
}